Computed reactant, transition state and product (electronic energies, gas phase; from a machine-learned potential, ±3 kJ/mol)

O=C(Br)C(=S)C(=O)C1(S)CO1 → O=C(Br)C(=S)[C@]1(O)S[C@@]12CO2

Reactant (Å):
O -1.596 -1.695 -0.138
C -2.077 -0.632 -0.378
Br -3.746 -0.462 -1.304
C -1.399 0.653 0.021
S -1.883 2.139 -0.342
C -0.154 0.462 0.868
O -0.226 0.431 2.069
C 1.152 0.381 0.122
S 2.475 1.384 0.789
C 1.440 -0.821 -0.677
O 1.039 0.419 -1.286
H 2.189 1.075 2.061
H 2.482 -1.078 -0.814
H 0.711 -1.617 -0.740

Transition state (Å), 153 kJ/mol above it:
O -1.563 -1.526 -0.114
C -1.959 -0.441 -0.408
Br -3.499 -0.161 -1.496
C -1.268 0.802 0.090
S -1.708 2.329 -0.129
C 0.008 0.513 0.786
O -0.007 0.487 2.065
C 1.236 0.309 0.017
S 2.333 1.465 0.748
C 1.506 -0.948 -0.701
O 0.981 0.199 -1.390
H 0.966 0.555 2.309
H 2.552 -1.152 -0.892
H 0.830 -1.792 -0.636

Product (Å), at 53 kJ/mol:
O -1.635 -1.161 -0.686
C -2.040 -0.070 -0.450
Br -3.920 0.347 -0.449
C -1.114 1.096 -0.169
S -1.310 2.525 -0.869
C 0.052 0.648 0.658
O -0.408 -0.025 1.773
C 1.250 0.202 -0.064
S 1.536 1.721 0.811
C 1.906 -1.042 -0.405
O 1.427 -0.089 -1.405
H 0.341 -0.446 2.205
H 2.983 -1.108 -0.333
H 1.340 -1.964 -0.369

Bond lengths, start to saddle to product (Å; atoms in order): S9-H12 1.34, 2.27, 2.84; C6-S9 2.79, 2.51, 1.84; O7-H12 2.50, 1.01, 0.96


C/C(SS)=C(/C)C(=O)C(=O)O → C/C(=C(/O)C(=O)O)C1(C)SS1

Reactant (Å):
C 0.168 1.538 1.561
C -0.587 0.797 0.504
S -2.193 1.396 0.045
S -2.784 2.626 1.564
C -0.135 -0.256 -0.217
C -0.947 -0.900 -1.311
C 1.213 -0.810 0.025
O 1.825 -0.797 1.071
C 1.911 -1.408 -1.205
O 1.911 -0.874 -2.281
O 2.565 -2.537 -0.917
H 0.052 2.611 1.421
H -0.221 1.297 2.550
H 1.217 1.269 1.542
H -3.346 1.695 2.349
H -0.595 -1.910 -1.519
H -0.889 -0.338 -2.242
H -1.994 -0.970 -1.017
H 3.027 -2.804 -1.723

Transition state (Å), 169 kJ/mol above it:
C 0.753 2.138 0.788
C -0.332 1.386 0.078
S -1.946 2.083 0.139
S -1.973 0.882 1.881
C -0.125 0.160 -0.546
C -0.921 -0.281 -1.747
C 0.492 -0.791 0.301
O 0.469 -0.632 1.557
C 1.023 -2.102 -0.236
O 1.558 -2.201 -1.308
O 0.854 -3.107 0.627
H 1.025 2.972 0.134
H 0.402 2.551 1.729
H 1.635 1.524 0.946
H -0.584 0.106 1.784
H -0.469 -1.160 -2.197
H -0.960 0.506 -2.495
H -1.945 -0.519 -1.455
H 1.243 -3.891 0.216

Product (Å), at 20 kJ/mol:
C 0.438 2.154 0.788
C -0.708 1.207 0.497
S -2.271 1.990 0.078
S -1.917 0.991 1.857
C -0.312 -0.009 -0.296
C -0.633 0.030 -1.759
C 0.346 -0.997 0.339
O 0.592 -1.017 1.678
C 0.895 -2.213 -0.333
O 1.111 -2.333 -1.513
O 1.143 -3.193 0.548
H 0.867 2.499 -0.153
H 0.087 3.009 1.359
H 1.217 1.632 1.344
H 0.004 -0.396 2.118
H -0.212 -0.812 -2.291
H -0.241 0.951 -2.198
H -1.716 0.048 -1.890
H 1.508 -3.920 0.027

Bond lengths, start to saddle to product (Å; atoms in order): S4-H15 1.34, 1.59, 2.38; C2-S4 3.05, 2.49, 1.83; O8-H15 5.88, 1.31, 0.96


CCC1(F)CNCCN1 → CCC1=NCCNC1.F (loss of hydrogen fluoride)

Reactant (Å):
C 2.595 0.777 0.897
C 1.730 -0.439 0.598
C 0.267 -0.122 0.356
F -0.194 0.597 1.505
C 0.013 0.798 -0.831
N -1.397 1.023 -1.106
C -2.113 -0.244 -1.216
C -1.910 -1.133 -0.003
N -0.475 -1.323 0.207
H 2.633 1.461 0.051
H 3.616 0.467 1.114
H 2.213 1.322 1.757
H 1.776 -1.139 1.436
H 2.098 -0.970 -0.281
H 0.494 1.757 -0.649
H 0.472 0.343 -1.711
H -1.791 1.559 -0.342
H -1.743 -0.757 -2.106
H -3.172 -0.038 -1.361
H -2.360 -2.112 -0.168
H -2.392 -0.677 0.869
H -0.293 -1.944 0.983

Transition state (Å), 158 kJ/mol above it:
C 2.477 0.748 0.898
C 1.793 -0.519 0.397
C 0.380 -0.323 -0.029
F -0.041 0.151 2.282
C 0.041 0.751 -1.019
N -1.374 1.021 -1.178
C -2.130 -0.223 -1.216
C -1.941 -1.029 0.053
N -0.522 -1.158 0.359
H 2.583 1.496 0.112
H 3.477 0.500 1.247
H 1.886 1.141 1.722
H 1.809 -1.278 1.175
H 2.319 -0.917 -0.479
H 0.545 1.657 -0.689
H 0.485 0.477 -1.982
H -1.684 1.571 -0.386
H -1.792 -0.797 -2.082
H -3.186 -0.005 -1.358
H -2.359 -2.030 -0.039
H -2.396 -0.532 0.911
H -0.306 -1.495 1.303

Product (Å), at 7 kJ/mol:
C 2.250 0.829 1.173
C 1.811 -0.347 0.302
C 0.381 -0.198 -0.128
F 0.141 -2.240 2.575
C 0.119 0.687 -1.324
N -1.277 1.009 -1.563
C -2.105 -0.160 -1.288
C -1.932 -0.654 0.136
N -0.532 -0.792 0.536
H 2.154 1.779 0.649
H 3.292 0.717 1.468
H 1.644 0.872 2.077
H 1.916 -1.275 0.860
H 2.446 -0.409 -0.586
H 0.690 1.609 -1.208
H 0.532 0.182 -2.203
H -1.555 1.762 -0.946
H -1.810 -0.944 -1.989
H -3.149 0.079 -1.484
H -2.406 -1.625 0.276
H -2.409 0.033 0.841
H -0.136 -1.707 1.825

Bond lengths, start to saddle to product (Å; atoms in order): C3-F4 1.43, 2.40, 3.40; N9-H22 1.01, 1.03, 1.63; F4-H22 2.60, 1.93, 0.96